Calculated reactions, lowest barriers found (gas phase, no zero-point energy; products apart; machine-learned potential, ±3 kJ/mol)

From CCC(F)(OC)PSC
  CCC(OC)(PF)SC   reaction energy 0 kJ/mol, barrier 149 kJ/mol
  CC/C(OC)=P/SC.F   reaction energy 58 kJ/mol, barrier 197 kJ/mol  (loss of hydrogen fluoride)
  CC/C(OC)=P\SC.F   reaction energy 43 kJ/mol, barrier 211 kJ/mol  (loss of hydrogen fluoride)
  CC/C(F)=P\SC.CO   reaction energy 90 kJ/mol, barrier 214 kJ/mol  (loss of methanol)
  C/C=C(\OC)PSC.F   reaction energy 68 kJ/mol, barrier 218 kJ/mol  (loss of hydrogen fluoride)
  CC/C(F)=P/SC.CO   reaction energy 84 kJ/mol, barrier 226 kJ/mol  (loss of methanol)
  C/C=C(/F)PSC.CO   reaction energy 96 kJ/mol, barrier 319 kJ/mol  (loss of methanol)